Loss of ethylene, calculated (gas phase, no zero-point energy; products apart; closed-shell steps only; ±0.6 kcal/mol)

barrier, reaction energy in kcal/mol
C=C=C(C)C(C)(CC)CC → C=C.C=C/C(C)=C(\C)CC: 53.4, 13.1
CCN1/C(=N/C)N1C → C=C.CNC1=NN1C: 57.6, 26.3
CCS/N=C(\C)S → C/C(S)=N\S.C=C: 66.7, 28.9
CCOC(=N)C#CS → C=C.NC(=O)C#CS: 48.4, 7.1
CCC1(Cl)CCC(F)=C1Br → C=C.FC1CCC(Cl)=C1Br: 66.7, 28.4
CCSC#CC(C)O → C=C.CC(O)C=C=S: 41.7, 13.2